Computed reactant, transition state and product (gas phase, no zero-point energy; from a machine-learned potential, ±0.6 kcal/mol)

C/C=C1/CC=NC1O → C/C=C(\C=O)CC=N

17
reactant, positions in Å
C 0.93 -0.93 2.04
C 0.38 0.29 1.38
C -0.09 0.34 0.13
C -0.66 1.55 -0.57
C -1.10 0.93 -1.87
N -0.86 -0.31 -2.03
C -0.16 -0.82 -0.84
O 1.13 -1.24 -1.20
H 0.37 -1.18 2.94
H 1.97 -0.76 2.35
H 0.93 -1.79 1.37
H 0.36 1.20 1.97
H -1.50 1.99 -0.04
H 0.07 2.34 -0.75
H -1.59 1.49 -2.66
H -0.74 -1.66 -0.43
H 1.04 -1.77 -1.99

17
transition state, 50.2 kcal/mol above the reactant
C 0.95 -0.87 2.16
C 0.37 0.31 1.44
C -0.08 0.27 0.19
C -0.65 1.44 -0.59
C -0.83 0.85 -1.96
N -0.73 -0.43 -1.97
C -0.12 -0.96 -0.70
O 1.01 -1.39 -1.33
H 0.36 -1.12 3.04
H 1.96 -0.64 2.50
H 1.01 -1.74 1.51
H 0.34 1.25 1.98
H -1.60 1.80 -0.18
H 0.02 2.30 -0.64
H -0.89 1.42 -2.88
H -0.74 -1.76 -0.28
H 0.10 -1.06 -2.47

17
product, 5.6 kcal/mol relative to the reactant
C -0.43 -1.06 2.31
C -0.31 0.05 1.30
C 0.41 0.07 0.17
C 0.42 1.26 -0.74
C -0.35 1.03 -2.02
N -1.08 0.00 -2.18
C 1.24 -1.07 -0.27
O 1.99 -1.00 -1.22
H -1.48 -1.26 2.51
H 0.02 -0.75 3.25
H 0.04 -1.98 1.99
H -0.87 0.94 1.54
H -0.00 2.13 -0.24
H 1.45 1.51 -1.02
H -0.23 1.80 -2.78
H 1.16 -2.00 0.31
H -1.52 0.02 -3.10

Bond lengths, start to saddle to product (Å; atoms in order): N6-C7 1.47, 1.50, 3.19; O8-H17 0.96, 1.49, 4.11; N6-H17 2.39, 1.16, 1.02